Calculated reaction path (gas phase, electronic energies; machine-learned potential, ±1.3 kcal/mol)

C=C=C1NC2=CCC12 → C=C=C1C=C(C=C)N1 (ring opening)

Start (Å)
C -2.14 1.35 -1.79
C -1.05 0.81 -1.30
C 0.03 0.29 -0.79
N 0.86 -0.83 -1.25
C 1.31 -0.89 0.11
C 1.11 -1.47 1.31
C 0.58 -0.14 1.88
C 0.88 0.49 0.47
H -2.10 2.17 -2.49
H -3.12 0.98 -1.50
H 0.38 -1.64 -1.63
H 0.99 -2.49 1.63
H 1.10 0.33 2.71
H -0.48 -0.20 2.09
H 1.57 1.33 0.43

Saddle point (Å), 20 kcal/mol above the start
C -1.75 2.51 -1.41
C -1.23 1.37 -1.00
C -0.69 0.27 -0.58
N -1.30 -0.94 0.01
C 0.04 -1.38 0.28
C 0.92 -1.89 1.18
C 1.95 -0.87 1.06
C 0.68 -0.37 -0.50
H -2.05 2.64 -2.44
H -1.89 3.34 -0.73
H -1.91 -0.80 0.80
H 0.90 -2.76 1.81
H 1.74 0.09 1.53
H 3.01 -1.10 1.00
H 1.34 -0.51 -1.33

Product (Å), -36 kcal/mol from the start
C -2.50 2.13 -1.76
C -1.65 1.32 -1.19
C -0.80 0.50 -0.62
N -1.02 -0.61 0.31
C 0.42 -0.70 0.36
C 1.18 -1.64 1.15
C 2.49 -1.51 1.41
C 0.65 0.26 -0.57
H -2.94 1.89 -2.72
H -2.77 3.07 -1.30
H -1.47 -0.34 1.18
H 0.63 -2.50 1.53
H 3.04 -0.64 1.06
H 3.02 -2.25 1.99
H 1.49 0.60 -1.15

Changing bonds at start, saddle and product (Å; atoms numbered as listed): C7-C8 1.57, 2.07, 3.23


O=C(F)SC1=C=CO1 → O=CC#CSC(=O)F (ring opening)

Start (Å)
O 0.08 1.90 1.10
C -0.70 1.94 0.23
F -1.34 3.06 -0.13
S -1.27 0.64 -0.85
C -0.30 -0.63 -0.26
C -0.37 -1.85 0.40
C 0.97 -2.05 0.11
O 1.08 -0.83 -0.61
H 1.80 -2.71 0.26

Saddle point (Å), 3 kcal/mol above the start
O 0.23 1.98 0.93
C -0.63 1.96 0.12
F -1.22 3.07 -0.34
S -1.35 0.58 -0.72
C -0.38 -0.65 -0.05
C -0.48 -1.98 0.30
C 0.92 -2.02 0.13
O 1.10 -0.77 -0.39
H 1.74 -2.70 0.26

Product (Å), -87 kcal/mol from the start
O -0.28 2.34 0.54
C -1.34 2.02 0.16
F -2.38 2.86 0.05
S -1.92 0.43 -0.37
C -0.51 -0.45 -0.19
C 0.49 -1.13 -0.08
C 1.65 -1.98 0.01
O 2.74 -1.58 0.36
H 1.48 -3.03 -0.26

Changing bonds at start, saddle and product (Å; atoms numbered as listed): C5-O8 1.44, 1.52, 3.48